[R]CC(=O)C=C with dimethylborane (addition): computed barriers against R (gas phase, electronic energies; relative to separate molecules; lowest routes found; from a machine-learned potential, ±0.7 kcal/mol)

R = cyanomethyl: C=CC(=O)CCC#N.CBC → CB(C)C(C)C(=O)CCC#N

barrier, reaction energy (kcal/mol)
- cyanomethyl  1.8  -35.1
- silyl  2.8  -35.4
- 4-fluorophenyl  4.3  -37.7
- fluoromethyl  4.3  -35.6
- formyl  4.4  -34.5
- dimethylphosphino  5.2  -35.0